Calculated relative energies of isomers, kJ/mol (gas phase, no zero-point energy; best shapes found; from a machine-learned potential)

Fc1ccc(C2=NCCO2)cc1  0
C/C=N\C(=O)c1ccc(F)cc1  5 ± 4
FC1=C=CC(C2=NCCO2)=CC1  316 ± 4

F/C=C/C(=S)Cl  0
F/C=C\C(=S)Cl  14 ± 2
FC1C=C(Cl)S1  37 ± 2
FC1(Cl)C=CS1  44 ± 2
FC1=[S+][C-](Cl)C1  196 ± 2